Computed reactions, easiest found (gas phase, no zero-point energy; reactants and products apart; closed-shell steps only; machine-learned potential)

From CN/C=C/S.N#C/C=N\CO

| product | barrier (kcal/mol) | reaction energy (kcal/mol) |
|---|---|---|
| C/N=C/[C@H](S)[C@@H](C#N)NCO | 18.4 ± 0.8 | -25.3 ± 0.8 |
| CNC(C=S)C(=N)/C=N\CO | 24.9 ± 0.8 | -3.0 ± 0.8 |
| C/N=C\C(S)N(CO)CC#N | 44.2 ± 0.8 | -16.2 ± 0.8 |
| CNCC(S)N=C=C=NCO | 56.0 ± 0.8 | +26.7 ± 0.8 |
| CN[C@H]1[C@H](S)N=C=CN1CO | 56.3 ± 0.8 | +24.2 ± 0.8 |

From C#CC(F)SC.C=C1OC1=C=O

| product | barrier (kcal/mol) | reaction energy (kcal/mol) |
|---|---|---|
| CSC(F)C1=CCC(=C=O)C1=O | 23.1 ± 0.9 | -127.9 ± 0.8 |

From C=C=NC(C)Br.NSCCCl

| product | barrier (kcal/mol) | reaction energy (kcal/mol) |
|---|---|---|
| C/C(=N/C(C)Br)NSCCCl | 52.6 ± 0.8 | -37.0 ± 0.8 |
| C=C(N[C@H](C)Br)[C@H](CCl)SN | 75.7 ± 0.8 | -33.6 ± 0.8 |

From CCO[SiH2]C(C)O

| product | barrier (kcal/mol) | reaction energy (kcal/mol) |
|---|---|---|
| CCO[Si@H]1O[C@@H]1C.[H][H] | 58.0 ± 0.5 | +16.1 ± 0.5 |
| C=C[SiH2]OCC.O | 67.7 ± 0.5 | +9.5 ± 0.5 |
| C=C.CC(O)[SiH2]O | 69.1 ± 0.5 | +15.3 ± 0.5 |
| C/C=[SiH]\OCC.O | 71.7 ± 0.5 | +30.5 ± 0.5 |
| CC(O)[SiH3].CC=O | 76.0 ± 0.5 | +43.6 ± 0.5 |
| C.CCO[SiH2]C=O | 87.4 ± 2.1 | +16.7 ± 0.5 |

From C/C(=C/S)C1NO1

| product | barrier (kcal/mol) | reaction energy (kcal/mol) |
|---|---|---|
| C/C(=C/S)C(N)=O | 39.2 ± 2.1 | -74.5 ± 0.5 |
| C/C(C=S)=C\NO | 42.8 ± 0.6 | -15.3 ± 0.5 |
| C[C@H](C=S)[C@H]1NO1 | 58.6 ± 0.5 | +0.1 ± 0.5 |
| C[C@H](C=S)[C@@H]1NO1 | 63.2 ± 0.5 | -0.3 ± 0.5 |

From COC(C)(C)N=O

| product | barrier (kcal/mol) | reaction energy (kcal/mol) |
|---|---|---|
| C=O.CC(C)=NO | 43.3 ± 0.5 | -5.3 ± 0.5 |
| CC1(C)OC[NH+]1[O-] | 45.8 ± 2.1 | +12.8 ± 0.5 |
| CC(C)=O.CN=O | 55.5 ± 0.5 | +1.6 ± 0.5 |

From CCSOCl

| product | barrier (kcal/mol) | reaction energy (kcal/mol) |
|---|---|---|
| CCS(=O)Cl | 9.1 ± 2.1 | -43.7 ± 0.4 |
| CC=S.OCl | 53.9 ± 0.4 | +8.5 ± 0.3 |

From Cl[C@]12C[C@@]1(Br)CC=N2

| product | barrier (kcal/mol) | reaction energy (kcal/mol) |
|---|---|---|
| C=C1CC=NC1(Cl)Br | 38.1 ± 2.1 | -6.7 ± 0.6 |
| ClC1=NCC=C(Br)C1 | 45.1 ± 0.6 | -17.0 ± 0.6 |
| ClC1=NC=CC(Br)C1 | 47.0 ± 0.6 | -18.1 ± 0.6 |
| C=C1N=CCC1(Cl)Br | 51.3 ± 2.1 | -9.6 ± 0.6 |
| ClC1=NCCC(Br)=C1 | 55.3 ± 0.6 | -16.3 ± 0.6 |

From C/C=C(/CC)[SiH](C)S

| product | barrier (kcal/mol) | reaction energy (kcal/mol) |
|---|---|---|
| C/C=C/CC.C[SiH]=S | 44.8 ± 0.6 | +25.3 ± 0.6 |
| CCC1(CC)S[SiH]1C | 49.7 ± 0.6 | +5.2 ± 0.6 |
| C.C/C=C(/CC)[SiH]=S | 55.9 ± 0.6 | +22.0 ± 0.6 |
| C=[SiH]/C(=C\C)CC.S | 78.1 ± 0.6 | +67.2 ± 0.6 |

From NC(F)CS.Oc1n[nH]nc1F

| product | barrier (kcal/mol) | reaction energy (kcal/mol) |
|---|---|---|
| F.Oc1n[nH]nc1NC(F)CS | 45.4 ± 0.9 | -10.4 ± 0.8 |

From C=C(C)/C(CC=N)=N\C

| product | barrier (kcal/mol) | reaction energy (kcal/mol) |
|---|---|---|
| C=NC(CC=N)=C(C)C | 37.5 ± 0.7 | +0.8 ± 0.6 |
| C/N=C1/CC=NC1(C)C | 76.8 ± 0.6 | -17.0 ± 0.6 |
| C/N=C1/CC=NCC1C | 86.9 ± 0.6 | -14.1 ± 0.6 |

From N[C@H]1[C@H](S)CCC[C@H]1Cl

| product | barrier (kcal/mol) | reaction energy (kcal/mol) |
|---|---|---|
| Cl.N[C@@H]1C=CCC[C@H]1S | 57.8 ± 0.6 | +20.9 ± 0.6 |
| N.SC1=CC(Cl)CCC1 | 69.3 ± 0.6 | +15.6 ± 0.6 |
| N[C@@H]1[C@H](CCl)CC[C@H]1S | 77.8 ± 0.6 | +8.7 ± 0.6 |
| N[C@H]1C=CCC[C@H]1Cl.S | 78.5 ± 0.6 | +22.6 ± 0.6 |
| NC1=CCCCC1Cl.S | 80.1 ± 2.1 | +17.6 ± 0.6 |
| N=CC(S)CCCCCl | 106.5 ± 0.6 | +23.0 ± 0.6 |